Loss of chloride: 5 computed examples (electronic energies, gas phase; products in contact; closed-shell steps only; machine-learned potential, ±2 kJ/mol)

barrier, reaction energy in kJ/mol
- COC(C)([O-])CCl → COC1(C)CO1.[Cl-]: 44, -21
- COC(C)([O-])CCl → COCC(C)=O.[Cl-]: 47, -104
- COC(C)([O-])CCCl → COC1(C)CCO1.[Cl-]: 58, -55
- COC([O-])(CC=O)CCCl → C=CC(O)(CC=O)OC.[Cl-]: 212, -75
- CCC1(Cl)CCON1 → CCC1=CC[OH+]N1.[Cl-]: 337, +210